Partners for CC(=O)/C=C/CCO: lowest computed barriers found (electronic energies, gas phase; relative to separate molecules)

- acetic acid → CC(=O)OC(C)(O)/C=C/CCO (barrier 12.4 ± 0.5 kcal/mol, reaction energy -5.8 ± 0.5 kcal/mol)
- methanethiol → CSC(/C=C(/C)O)CCO (barrier 17.1 ± 0.7 kcal/mol, reaction energy -13.0 ± 0.7 kcal/mol)
- hydrogen chloride → CC(O)(Cl)/C=C/CCO (barrier 22.6 ± 0.6 kcal/mol, reaction energy -5.0 ± 0.6 kcal/mol)
- pyrrole → CC1=C[C@H](CCO)[C@H]2NC=C[C@H]2O1 (barrier 28.5 ± 0.9 kcal/mol, reaction energy 0.5 ± 0.9 kcal/mol)
- vinyl alcohol → CC(=O)C(CC=O)CCCO (barrier 29.2 ± 0.4 kcal/mol, reaction energy -30.0 ± 0.5 kcal/mol)
- methyl vinyl ether → CO[C@H](C)[C@H](/C=C/CO)C(C)=O (barrier 36.3 ± 0.5 kcal/mol, reaction energy -16.5 ± 0.5 kcal/mol)
- phosphine → CC(=O)CC(P)CCO (barrier 40.1 ± 0.6 kcal/mol, reaction energy -22.4 ± 0.6 kcal/mol)
- trimethylamine → C/C(O)=C/C(CCO)CN(C)C (barrier 51.1 ± 0.9 kcal/mol, reaction energy -13.6 ± 0.8 kcal/mol)